Computed reactions, easiest found (gas phase, no zero-point energy; reactants and products apart; from a machine-learned potential)

reaction, barrier, reaction energy (kcal/mol)
O=NC1=CCC1Cl >> C=C/C(=C/Cl)N=O  32.1 ± 2.1  -5.8 ± 2.1
O=NC1=CCC1Cl >> Cl[C@H]1C[C@H]2ON=C12  48.2 ± 2.1  20.2 ± 2.1
O=NC1=CCC1Cl >> O=N[C@@]1(Cl)[C@H]2C[C@H]21  62.7 ± 2.1  19.0 ± 2.1
O=NC1=CCC1Cl >> Cl.O=NC1=CC=C1  70.8 ± 2.1  47.9 ± 2.1
O=NC1=CCC1Cl >> O/N=C1/C=CC1Cl  71.2 ± 2.1  -14.4 ± 2.1
C#COC=C.C=CN(S)CC >> C=COC(=C)SN(C=C)CC  34.4 ± 0.9  -48.8 ± 0.8
C#COC=C.C=CN(S)CC >> C#COC(CC=C)N(S)CC  43.3 ± 2.2  -24.1 ± 0.8
C#COC=C.C=CN(S)CC >> C#CC(CCC=O)N(S)CC  53.2 ± 2.1  -48.6 ± 0.8
CCO/C(O)=C(C=O)/C=C/N >> CCOC(=O)C1=COC(N)C1  21.8 ± 0.8  -25.0 ± 0.8
CCO/C(O)=C(C=O)/C=C/N >> CCO.N/C=C/C(=C=O)C=O  49.0 ± 0.8  17.4 ± 0.8